Calculated reactions, lowest barriers found (gas phase, no zero-point energy; relative to separate molecules; from a machine-learned potential, ±0.9 kcal/mol)

# CN.N=C=NCc1ccc(F)cc1
  C[NH2+]/C([NH-])=N\Cc1ccc(F)cc1   barrier 14.8 kcal/mol; reaction energy 11.8 kcal/mol  (addition)